Calculated reaction energies (gas phase, no zero-point energy; reactants and products apart; ±0.6 kcal/mol)

**C=C(CC)CF.S[C@H]1[C@@H]2B[C@H]12**

| product | reaction energy (kcal/mol) |
|---|---|
| CC[C@]1(CF)CB[C@H]2[C@H](S)[C@H]21 | -53 |
| CC[C@H](CF)CB1[C@H]2[C@H](S)[C@@H]12 | -32 |
| CC[C@](C)(CF)B1[C@H]2[C@H](S)[C@@H]12 | -31 |
| CC[C@](C)(CF)S[C@@H]1[C@H]2B[C@H]21 | -25 |
| CC[C@H](CF)CS[C@@H]1[C@H]2B[C@H]21 | -23 |

**C=CCC(C)P.O/N=C(/F)Cl**

| product | reaction energy (kcal/mol) |
|---|---|
| C[C@H](P)C[C@@H](C)[C@@](F)(Cl)N=O | -15 |
| C[C@H](P)C[C@@H](C)[C@](F)(Cl)N=O | -15 |
| CC(P)CCCO/N=C(/F)Cl | -17 |

**C[C@]1(CC=O)C[C@H]1O**

| product | reaction energy (kcal/mol) |
|---|---|
| C[C@]12C[C@H]1O[C@H](O)C2 | -4 |
| C=C(CC=O)CCO | -3 |
| C/C(=C/CO)CC=O | -4 |
| C[C@]1(/C=C/O)C[C@H]1O | 11 |
| CC(C)(C=O)CC=O | -16 |
| CC1(CC=O)C=C1.O | 40 |
| C=CCC=O.C=CO | 20 |

**CCC(C)N(C)OC[SiH3]**

| product | reaction energy (kcal/mol) |
|---|---|
| CC/C(C)=N/C.CO[SiH3] | -45 |
| CCC(C)N(C)CO[SiH3] | -60 |
| C=NC(C)CC.OC[SiH3] | -16 |
| CCC(C)NC.O=C[SiH3] | -15 |
| CC/C(C)=N/C.OC[SiH3] | -19 |
| C=CCC.CNOC[SiH3] | 24 |